Isomers, calculated energies in kcal/mol (gas phase, electronic energies; best shapes found; from a machine-learned potential, ±0.6 kcal/mol)

| isomer | energy |
|---|---|
| F[C@H]1C[C@H]2CC[C@@H]1N2 | 0.0 |
| N[C@H]1CCC=C[C@@H]1F | 2.0 |
| N=CCCC/C=C\F | 22.1 |